Computed reactions and their energies (gas phase, no zero-point energy; relative to separate molecules; products apart, ions in contact; closed-shell steps only)

Reactions of C/C=C(/C)N=S.CS/C(N)=C\S
* C/C=C(/C)NSC(N)(C=S)SC, reaction energy -1.36 ± 0.09 eV
* CC/C(C)=N\S/C(S)=C(\N)SC, reaction energy -1.75 ± 0.09 eV
* C/C=C(/C)[N-]S.CSC(=N)C=[SH+], reaction energy 0.85 ± 0.09 eV
* C=C/C(C)=N\SC(N)(CS)SC, reaction energy -1.64 ± 0.09 eV

Reactions of CC(=O)[C@@H]1C(=O)NC(=O)[C@H]1C(F)(F)F
* CC(=O)[C@@H]1C(=O)N=C(O)[C@H]1C(F)(F)F, reaction energy 0.65 ± 0.04 eV
* CC(=O)[C@@H]1C(O)=NC(=O)[C@H]1C(F)(F)F, reaction energy 0.75 ± 0.04 eV
* C=C(O)[C@@H]1C(=O)NC(=O)[C@H]1C(F)(F)F, reaction energy 0.53 ± 0.04 eV
* CC(=O)C1C(=O)NC(=O)C1=C(F)F.F, reaction energy 1.27 ± 0.04 eV
* CC(=O)C(=C=O)C(C(N)=O)C(F)(F)F, reaction energy 1.02 ± 0.04 eV

Reactions of CCC(=S)CC1C=N1
* C/C=C1/C[C@@H]2N[C@@H]2S1, reaction energy -1.12 ± 0.02 eV
* C/C=C1\C[C@@H]2N[C@@H]2S1, reaction energy -1.07 ± 0.02 eV
* C=C(CC)SC1C=N1, reaction energy 0.22 ± 0.02 eV
* [C-]#[N+]CCC(=S)CC, reaction energy -0.91 ± 0.02 eV
* CCC12CC=CN1S2, reaction energy -0.93 ± 0.03 eV
* C=C(CC)SN1C=C1, reaction energy 1.99 ± 0.02 eV

Reactions of C=C(O)ON/C(C)=C(\C)N
* CC(=O)ON/C(C)=C(\C)N, reaction energy -1.13 ± 0.03 eV

Reactions of C/C(=C\F)NC(C)C
* C/C(CF)=[NH+]/[C-](C)C, reaction energy 1.20 ± 0.02 eV
* C=CC.CC(=N)CF, reaction energy 0.63 ± 0.02 eV
* C/C(CF)=N\C(C)C, reaction energy -0.22 ± 0.02 eV
* C/C(=[C-]\F)[NH2+]C(C)C, reaction energy 2.48 ± 0.02 eV
* C[CH-]/[NH+]=C(/C)C(C)F, reaction energy 1.21 ± 0.02 eV
* C/C(N)=C\F.C=CC, reaction energy 0.88 ± 0.02 eV

Reactions of FN1CCO1
* C=NF.C=O, reaction energy -0.89 ± 0.02 eV
* C1=NOC1.F, reaction energy -1.24 ± 0.02 eV
* C=C.O=NF, reaction energy -0.53 ± 0.02 eV
* FC1CON1, reaction energy -1.48 ± 0.02 eV